Calculated reactions, lowest barriers found (gas phase, electronic energies; products apart; closed-shell steps only)

reactant: Brc1ccno1
product: N=C=CC(=O)Br
reaction energy: -16 ± 1 kcal/mol
barrier: 52 ± 2 kcal/mol

reactant: C=Cc1cc(C(=O)O)on1
product: C=CC1=NOC2(C1)OC2=O
reaction energy: 43 ± 1 kcal/mol
barrier: 67 ± 1 kcal/mol

reactant: C=Cc1cc(C(=O)O)on1
product: C=Cc1ccon1.O=C=O
reaction energy: -7 ± 1 kcal/mol
barrier: 74 ± 1 kcal/mol

reactant: C=Cc1cc(C(=O)O)on1
product: C=C=C1C=C(C(=O)O)ON1
reaction energy: 46 ± 1 kcal/mol
barrier: 89 ± 1 kcal/mol

reactant: C=Cc1cc(C(=O)O)on1
product: C#C.[O-]/C(O)=C1/C=C=[NH+]O1
reaction energy: 84 ± 1 kcal/mol
barrier: 107 ± 1 kcal/mol

reactant: C=Cc1cc(C(=O)OC)on1
product: C=Cc1cc([C]O)on1.C=O
reaction energy: 84 ± 1 kcal/mol
barrier: 105 ± 1 kcal/mol

reactant: C=Cc1cc(O)on1
product: C=C/C(C=C=O)=N/O
reaction energy: 21 ± 1 kcal/mol
barrier: 63 ± 1 kcal/mol

reactant: C=Cc1cc(O)on1
product: C=CC1=NOC(=O)C1
reaction energy: -6 ± 1 kcal/mol
barrier: 70 ± 1 kcal/mol

reactant: C=Cc1cc(O)on1
product: C=CC(C=C=O)N=O
reaction energy: 47 ± 1 kcal/mol
barrier: 129 ± 1 kcal/mol

reactant: c1cc(C2CCC2)on1
product: N=C=CC(=O)C1CCC1
reaction energy: -4 ± 1 kcal/mol
barrier: 60 ± 1 kcal/mol

reactant: c1cc(C2CCC2)on1
product: C1=CN2CCCC=C1O2
reaction energy: 43 ± 1 kcal/mol
barrier: 77 ± 2 kcal/mol

reactant: C#Cc1cc(Br)on1
product: O=C(Br)/C=C1/C2=CN21
reaction energy: 58 ± 1 kcal/mol
barrier: 61 ± 1 kcal/mol

reactant: C#Cc1cc(Br)on1
product: C#Cc1nocc1Br
reaction energy: 1 ± 1 kcal/mol
barrier: 84 ± 1 kcal/mol

reactant: C#Cc1cc(Br)on1
product: N#CC1=CC1C(=O)Br
reaction energy: -18 ± 1 kcal/mol
barrier: 98 ± 1 kcal/mol